Calculated relative energies of isomers, eV (gas phase, electronic energies; best shapes found)

isomer,energy
CC1CC(=O)CC1(C)C,0.00
CC1CC(O)=CC1(C)C,0.50 ± 0.02
CC1C=C(O)CC1(C)C,0.52 ± 0.02
CCCC(=O)C=C(C)C,0.66 ± 0.02
C[C@@H]1C[C@]2(O)C[C@@]1(C)C2,0.97 ± 0.02
C=C(O)CC(C)C(=C)C,1.24 ± 0.02
C=CC(C)(C)CC(=C)O,1.34 ± 0.02

isomer,energy
CC#CC#C/C=C(\C)Br,0.00
CC#CC#C[C@@H]1C[C@@H]1Br,0.62 ± 0.03
CC1=C=C=C=CC1(C)Br,3.14 ± 0.03

isomer,energy
OC1=NCS[C@@H]1[C@@H](O)F,0.00
O[C@@H](F)[C@@]1(O)C=NCS1,0.53 ± 0.03
C=N[C@@H](O)C(=S)[C@@H](O)F,1.24 ± 0.03
C=N[C@H]1O[C@]1(S)[C@@H](O)F,1.89 ± 0.03

isomer,energy
O=C1COCC(OCBr)OC1,0.00
CO[C@@H](OCBr)[C@H]1OCC1=O,0.92 ± 0.03
CO[C@@H](OCBr)C(=O)[C@H]1CO1,1.13 ± 0.03
CO[C@@H](OCBr)[C@H]1OC=C1O,1.68 ± 0.03
COC(OCBr)C1=C(O)CO1,1.70 ± 0.03
CO[C@@H](OCBr)[C@]12CO[C@H]1O2,1.99 ± 0.03

isomer,energy
COC1=CC(=O)COC1,0.00
COC1=COCC(=O)C1,0.36 ± 0.02
C=C(O)/C=C(\C=O)OC,0.53 ± 0.02
COC1=COCC(O)=C1,0.69 ± 0.02
COC1=CC(O)=COC1,0.79 ± 0.02
COC1=C[C@@H](O)[C@@H]2O[C@H]12,1.05 ± 0.02

isomer,energy
C=C(C)C(O)C/C=C(\C)N,0.00
C=C(C)C(O)CCCC=N,0.07 ± 0.03
C=C(C)[C@@H](O)C[C@H]1C[C@@H]1N,0.60 ± 0.03